Easiest reactions found, calculated (gas phase, no zero-point energy; products apart; from a machine-learned potential, ±0.6 kcal/mol)

product, barrier, reaction energy (kcal/mol)

C=C(F)CSC(O)F
C=C(F)CSC=O.F	39.0	0.8
C=C(F)CS.O=CF	46.9	5.4
C=C(C)F.OC(F)=S	47.9	5.6
C[C@@]1(F)CS[C@@H](F)O1	49.9	-21.4
C=C(F)CF.OC=S	66.2	16.8
C=C=CSC(O)F.F	74.3	26.7
F[C@@H]1CO[C@H](F)SC1	78.4	-9.5